Computed reactions, easiest found (electronic energies, gas phase; relative to the pair in contact; products in contact; closed-shell steps only; from a machine-learned potential)

product, reaction energy, barrier (eV)

Start: C[Si](C)(C)Cl.[Br-]
C[Si](C)(C)Br.[Cl-]	+0.40 ± 0.02	0.86 ± 0.02
C.[CH2-][Si](C)(Cl)Br	+1.43 ± 0.02	3.80 ± 0.02

Start: C#CC[Si](C)(C)Cl.[Br-]
C#CC[Si](C)(C)Br.[Cl-]	+0.35 ± 0.03	0.73 ± 0.02

Start: C[Si](C)(Cl)Cc1ccc(Cl)cc1.[Br-]
C[Si](C)(Cl)Br.[CH2-]c1ccc(Cl)cc1	+1.86 ± 0.04	2.24 ± 0.04

Start: COC(=O)C[Si](C)(C)Cl.[Br-]
CO.C[Si](C)(Cl)C=C=O.[Br-]	+0.81 ± 0.03	1.57 ± 0.03

Start: CSC[Si](C)(C)Cl.[Br-]
CSC[Si](C)(C)Br.[Cl-]	+0.52 ± 0.03	1.01 ± 0.02
CBr.C[Si](C)(Cl)C[S-]	+1.56 ± 0.03	1.75 ± 0.02

Start: C[Si](C)(Cl)CC(F)F.[Br-]
C[Si](C)(Br)CC(F)F.[Cl-]	+0.31 ± 0.03	0.66 ± 0.03

Start: C[Si](C)(Cl)CC1CCC1.[Br-]
[CH2-]C(CCBr)C[Si](C)(C)Cl	+3.12 ± 0.04	3.14 ± 0.04
BrC1CCC1.[CH2-][Si](C)(C)Cl	+2.84 ± 0.03	4.47 ± 0.09

Start: C[Si](C)(Cl)CCO.[Cl-]
C=O.C[Si](C)(C)Cl.[Cl-]	+0.18 ± 0.03	2.45 ± 0.02